Partners for N#C/C=C/c1ccc(N)cc1: lowest calculated barriers found (gas phase, electronic energies; relative to separate molecules; closed-shell steps only)

| partner | products | barrier (kcal/mol) | reaction energy (kcal/mol) |
|---|---|---|---|
| diazomethane | N#C[C@H]1CN=N[C@@H]1c1ccc(N)cc1 | 13.9 ± 1.0 | -30.7 ± 1.0 |
| hydrogen bromide | N#CC/C=C1/C=CC(N)=CC1Br | 20.0 ± 0.9 | 11.5 ± 0.9 |
| hydrogen chloride | N=C(Cl)/C=C/c1ccc(N)cc1 | 32.4 ± 0.8 | -3.7 ± 0.8 |
| hydroxylamine | N#CCC(NO)c1ccc(N)cc1 | 40.5 ± 0.9 | -17.1 ± 0.9 |
| silane | Nc1ccc(CC=C=N[SiH3])cc1 | 49.0 ± 0.8 | -13.1 ± 0.8 |
| ethanol | C[C@H](O)[C@H](C#N)Cc1ccc(N)cc1 | 60.7 ± 2.2 | -22.0 ± 1.0 |